Easiest reactions found, calculated (gas phase, no zero-point energy; relative to separate molecules; products apart, ions in contact; closed-shell steps only)

From C[C@H]1C[C@@]2(C[C@H]2F)N=C1Br
1. C=C[C@]1(F)C[C@H](C)C(Br)=N1; ΔE = -0.61 ± 0.03 eV, barrier 2.17 ± 0.09 eV
2. CC1=C(Br)N=C(CCF)C1; ΔE = -0.67 ± 0.03 eV, barrier 2.58 ± 0.03 eV
3. C[C@H]1CC2=N[C@]1(Br)[C@H](F)C2; ΔE = 2.62 ± 0.09 eV, barrier 3.49 ± 0.09 eV  ([1,3] shift of a group)

* * *

From C/N=N\CCCl.FCOCS
1. C/N=[NH+]\CCCl.FCOC[S-]; ΔE = 0.80 ± 0.03 eV, barrier 1.19 ± 0.03 eV  (hydrogen transfer between molecules)

* * *

From NCCC1(N)CCCC1=O
1. N[C@]12CCC[C@@]1(O)NCC2; ΔE = -0.17 ± 0.03 eV, barrier 1.36 ± 0.03 eV
2. N.NCCC1=CCCC1=O; ΔE = 0.36 ± 0.03 eV, barrier 3.19 ± 0.03 eV  (loss of ammonia)
3. CCCC(=N)CCN.[C-]#[O+]; ΔE = 0.69 ± 0.03 eV, barrier 3.74 ± 0.03 eV  (loss of carbon monoxide)
4. C=CC(N)(CCN)C(=C)O; ΔE = 1.24 ± 0.03 eV, barrier 4.10 ± 0.09 eV

* * *

From C#CCCC=S.Nc1occc1F
1. C#CCC[C@H]1S[C@H]2C=C(F)[C@]1(N)O2; ΔE = -1.02 ± 0.04 eV, barrier 0.21 ± 0.04 eV  ([4+2] cycloaddition)
2. C#CCCC(=S)C1(N)OCC=C1F; ΔE = -0.56 ± 0.04 eV, barrier 1.55 ± 0.04 eV  (addition)
3. C=C(CCC=S)Nc1occc1F; ΔE = -1.53 ± 0.04 eV, barrier 1.99 ± 0.04 eV  (addition)

* * *

From C/C(C=O)=C/O.CC1(Cl)CC=N1
1. C/C(=C/O)[C@H](O)C[C@]1(Cl)CC=N1; ΔE = -0.24 ± 0.04 eV, barrier 2.65 ± 0.04 eV  (addition)
2. C[C@H](C=O)[C@@H](O)C[C@]1(Cl)CC=N1; ΔE = -0.52 ± 0.04 eV, barrier 3.46 ± 0.04 eV  (addition)

* * *

From C/C=C1/CNCC1C
1. C=NC/C(=C\C)CC; ΔE = 0.59 ± 0.02 eV, barrier 3.20 ± 0.09 eV
2. C=C(CC)C(C)C=N; ΔE = 0.21 ± 0.02 eV, barrier 3.33 ± 0.09 eV
3. C.C=CC1=CCNC1; ΔE = 0.77 ± 0.02 eV, barrier 3.47 ± 0.09 eV  (loss of methane)
4. CC[C@]12CN1C[C@H]2C; ΔE = 1.15 ± 0.02 eV, barrier 3.98 ± 0.03 eV
5. C=NCC(C)/C=C\C; ΔE = 0.57 ± 0.02 eV, barrier 3.99 ± 0.09 eV
6. C=NC/C(=C/C)CC; ΔE = 0.56 ± 0.02 eV, barrier 4.62 ± 0.03 eV